COC1CO1 with 9 partners: lowest computed barriers found (gas phase, electronic energies; relative to separate molecules; from a machine-learned potential)

vinyl alcohol: COC(CO)CC=O, barrier 29.3 ± 0.3 kcal/mol, ΔE -38.0 ± 0.3 kcal/mol
imidazole: COC(CO)C1N=CC=N1, barrier 30.7 ± 0.7 kcal/mol, ΔE -18.0 ± 0.7 kcal/mol
methylenetrimethylphosphorane: COC1COP(C)(C)(C)C1, barrier 31.5 ± 0.7 kcal/mol, ΔE -52.6 ± 0.7 kcal/mol
silane: COCCO[SiH3], barrier 36.9 ± 0.5 kcal/mol, ΔE -59.6 ± 0.4 kcal/mol
hydrazine: COC(CO)NN, barrier 36.9 ± 0.5 kcal/mol, ΔE -33.3 ± 0.5 kcal/mol
trimethylphosphine: COC1COP1(C)(C)C, barrier 37.9 ± 0.6 kcal/mol, ΔE -17.2 ± 0.6 kcal/mol
trimethylamine: COC([O-])C[N+](C)(C)C, barrier 38.6 ± 0.6 kcal/mol, ΔE -2.7 ± 0.6 kcal/mol
methanethiol: COC(O)CSC, barrier 48.7 ± 0.5 kcal/mol, ΔE -39.5 ± 0.5 kcal/mol
1,3-butadiene: C/C=C\CCOC1CO1, barrier 54.6 ± 2.0 kcal/mol, ΔE -23.4 ± 0.4 kcal/mol